Calculated relative energies of isomers, kcal/mol (gas phase, electronic energies; best shapes found; machine-learned potential, ±0.6 kcal/mol)

COc1ccc(C(Cl)Cl)cc1 < COC1=CC(Cl)/C(=C\Cl)C=C1 < COC1=C=CC(C(Cl)Cl)=CC1
0, 23, 70

C=C/C(C#CC)=N\O < CC#CC1=NOC1C < CC#C/C(=C/C)N=O < C=CC(=C=CC)N=O
0, 9, 13, 19